Reactions found by calculation (electronic energies, gas phase; relative to separate molecules; ±0.5 kcal/mol)

C=C(C)[CH:2]=[CH2:1].O[BH2:3] → C=C(C)[CH2:2][CH2:1][BH:3]O (addition): broken B3–H4; formed C1–B3, C2–H4; barrier 16.6 kcal/mol   reaction energy -31.0 kcal/mol

CC(C=[CH2:1])=[CH2:2].O[BH2:3] → C/C(=C/[CH3:1])[CH2:2][BH:3]O (addition): broken B3–H4; formed C1–H4, C2–B3; barrier 26.1 kcal/mol   reaction energy -33.2 kcal/mol

CC(C=[CH2:1])=[CH2:2].O[BH2:3] → C/C(=C\[CH3:1])[CH2:2][BH:3]O (addition): broken B3–H4; formed C1–H4, C2–B3; barrier 50.9 kcal/mol   reaction energy -32.6 kcal/mol

B[OH:3].CC(C=[CH2:1])=[CH2:2] → B[O:3][CH2:1]C=C(C)[CH3:2] (addition): broken O3–H4; formed C1–O3, C2–H4; barrier 50.9 kcal/mol   reaction energy -10.5 kcal/mol

B[OH:3].C=C(C)[CH:2]=[CH2:1] → B[O:3][CH2:1][CH2:2]C(=C)C (addition): broken O3–H4; formed C1–O3, C2–H4; barrier 57.2 kcal/mol   reaction energy -11.3 kcal/mol